Calculated reaction energies (gas phase, electronic energies; relative to separate molecules; products apart, ions in contact; closed-shell steps only; machine-learned potential, ±0.6 kcal/mol)

Reactions of N=CCC(F)F.NN=C1CNC1
1. NC(CC(F)F)N(N)C1=CNC1; energy change -10.6 kcal/mol
2. N=NC1(C(N)CC(F)F)CNC1; energy change -13.8 kcal/mol
3. NC(CC(F)F)NN=C1CNC1; energy change -20.1 kcal/mol
4. CC(F)F.N=CNN=C1CNC1; energy change -6.9 kcal/mol

Reactions of C[C@H]1CC=C[C@]1(O)Br
1. Br.CC1CC=CC1=O; energy change 4.2 kcal/mol
2. Br.CC1=C(O)C=CC1; energy change 16.0 kcal/mol
3. Br.CC1C=CC=C1O; energy change 18.0 kcal/mol
4. CC1C=CC=C1Br.O; energy change 13.6 kcal/mol
5. C[C@H]1CC[C@H]2O[C@@]12Br; energy change 11.7 kcal/mol
6. C=CCC(C)C(=O)Br; energy change 1.9 kcal/mol

Reactions of C=C(N)OCC.C=C=C=NO
1. C=C=C=N[O-].CCOC(C)=[NH2+]; energy change 10.1 kcal/mol
2. C=C1[C]N(O)C(N)(OCC)C1; energy change -31.2 kcal/mol
3. C=C/C(CC(=N)OCC)=N\O; energy change -63.2 kcal/mol

Reactions of C[C@H]1CCC[C@H]1CN
1. C=C1CCCC1C.N; energy change 11.3 kcal/mol
2. C=N.CC1CCCC1; energy change 21.8 kcal/mol

Reactions of B[Si@H](N=C)[C@H](F)CC(=O)F
1. B/C=N\[SiH2]C(F)CC(=O)F; energy change -6.0 kcal/mol

Reactions of C=C=NC(C)C=O
1. C/C=C/OCC#N; energy change -8.4 kcal/mol
2. C=CC=O.CC#N; energy change -9.9 kcal/mol
3. C=C1N=C(C)CO1; energy change -22.0 kcal/mol
4. CC#[N+]/C(C)=C\[O-]; energy change 10.2 kcal/mol

Reactions of CNCC(F)CO
1. CN/C=C\CO.F; energy change 10.8 kcal/mol
2. CNC/C=C\O.F; energy change 6.8 kcal/mol
3. CNC/C=C/O.F; energy change 12.1 kcal/mol
4. C[NH2+]C[C-](F)CO; energy change 65.7 kcal/mol
5. C=C(F)CNC.O; energy change 12.0 kcal/mol
6. FC1CCNC1.O; energy change -5.0 kcal/mol
7. C=NC.OCCF; energy change 22.2 kcal/mol

Reactions of CNCN1CCOC1
1. C1COCN1.C=NC; energy change 16.2 kcal/mol
2. C=CN(CO)CNC; energy change 2.3 kcal/mol
3. CCN(C=O)CNC; energy change -22.3 kcal/mol